Substituent effects on [R]C[Si](C)(C)Cl with hydrogen sulfide, calculated (gas phase, no zero-point energy; reactants and products apart; closed-shell steps only; lowest routes found; machine-learned potential, ±3 kJ/mol)

R = aminomethyl: C[Si](C)(Cl)CCN.S → CCN.C[Si](C)(S)Cl

| R | barrier (kJ/mol) | reaction energy (kJ/mol) |
|---|---|---|
| aminomethyl | 216 | -65 |
| isopropenyl | 220 | -62 |
| 4-(trifluoromethyl)phenyl | 222 | -57 |
| carboxy | 234 | -57 |
| hydroxymethyl | 253 | -63 |